Easiest reactions found, calculated (gas phase, electronic energies; products apart; closed-shell steps only; machine-learned potential)

**C=CCC(O)OC(=C)C**
→ C=CCC=O.CC(C)=O: Ea = 32 ± 1 kcal/mol   reaction energy 2 ± 1 kcal/mol
→ C=C(C)OC=O.C=CC: Ea = 46 ± 1 kcal/mol   reaction energy 6 ± 1 kcal/mol
→ C=C(C)O.C=CCC=O: Ea = 49 ± 1 kcal/mol   reaction energy 13 ± 1 kcal/mol
→ C=C/C=C\O.CC(C)=O: Ea = 50 ± 1 kcal/mol   reaction energy 5 ± 1 kcal/mol
→ C=C/C=C/OC(=C)C.O: Ea = 68 ± 1 kcal/mol   reaction energy 15 ± 1 kcal/mol
→ C#CC.C=CCC(O)O: Ea = 82 ± 1 kcal/mol   reaction energy 30 ± 1 kcal/mol


**C=CC1=CC(C)CN1CC**
→ C=C[C-]1CC(C)C/[N+]1=C/C: Ea = 69 ± 1 kcal/mol   reaction energy 20 ± 1 kcal/mol


**CC[C@@H]1[C@H](C)O[C@@H]1F**
→ C/C=C\CC.O=CF: Ea = 54 ± 1 kcal/mol   reaction energy 3 ± 1 kcal/mol
→ CC/C=C\F.CC=O: Ea = 68 ± 1 kcal/mol   reaction energy 16 ± 1 kcal/mol
→ CC/C(=C/F)C(C)O: Ea = 98 ± 1 kcal/mol   reaction energy 2 ± 1 kcal/mol


**CCNO/C=C(\N)OCO**
→ C=O.CCNOCC(N)=O: Ea = 24 ± 1 kcal/mol   reaction energy -10 ± 1 kcal/mol
→ C=O.CCNO/C=C(\N)O: Ea = 48 ± 1 kcal/mol   reaction energy 15 ± 1 kcal/mol
→ CCNO/C=C(\[NH-])[OH+]CO: Ea = 65 ± 1 kcal/mol   reaction energy 61 ± 1 kcal/mol


**CCOCOC(N)(F)CN**
→ CCOCOC(=N)CN.F: Ea = 38 ± 1 kcal/mol   reaction energy 11 ± 1 kcal/mol
→ CCOCO.N=C(F)CN: Ea = 58 ± 1 kcal/mol   reaction energy 15 ± 1 kcal/mol
→ CCOCN.NCC(=O)F: Ea = 63 ± 1 kcal/mol   reaction energy 5 ± 1 kcal/mol
→ C=C.NCC(N)(F)OCO: Ea = 73 ± 1 kcal/mol   reaction energy 17 ± 1 kcal/mol
→ CC=O.COC(N)(F)CN: Ea = 79 ± 1 kcal/mol   reaction energy 9 ± 1 kcal/mol
→ CCOCOC(=N)F.CN: Ea = 103 ± 1 kcal/mol   reaction energy 22 ± 1 kcal/mol


**C/C=C1\O[C@@H](C)C[C@]1(C)O**
→ CC[C@@]12O[C@@H](C)C[C@]1(C)O2: Ea = 54 ± 1 kcal/mol   reaction energy 6 ± 1 kcal/mol
→ C/C=C1\OC(C)C=C1C.O: Ea = 68 ± 1 kcal/mol   reaction energy 9 ± 1 kcal/mol
→ C/C=C\OC(C)CC(C)=O: Ea = 82 ± 1 kcal/mol   reaction energy 10 ± 1 kcal/mol
→ C[C@@H]1C(=O)[C@@](C)(O)C[C@@H]1C: Ea = 84 ± 2 kcal/mol   reaction energy -14 ± 1 kcal/mol
→ C/C=C(\OC(C)C)C(C)=O: Ea = 90 ± 1 kcal/mol   reaction energy 7 ± 1 kcal/mol


**CCC(=C=C=CF)C(C)O**
→ CC=O.CCC#C/C=C/F: Ea = 39 ± 1 kcal/mol   reaction energy 3 ± 1 kcal/mol
→ C/C=C(\C#CCF)C(C)O: Ea = 61 ± 1 kcal/mol   reaction energy -11 ± 1 kcal/mol
→ CC[C@@]1(C#CCF)O[C@@H]1C: Ea = 66 ± 1 kcal/mol   reaction energy 1 ± 1 kcal/mol
→ CC[C@@]1(C=C=CF)O[C@@H]1C: Ea = 68 ± 1 kcal/mol   reaction energy 3 ± 1 kcal/mol
→ C/C=C(\C#CC(O)F)CC: Ea = 69 ± 1 kcal/mol   reaction energy -18 ± 1 kcal/mol
→ CC(O)C1(C#CCF)CC1: Ea = 76 ± 1 kcal/mol   reaction energy -2 ± 1 kcal/mol


**CO/C=C(\Br)C(C)(C)C**
→ CC(C)(C)C(C)(Br)C=O: Ea = 79 ± 1 kcal/mol   reaction energy -20 ± 1 kcal/mol
→ COCC1(Br)CC1(C)C: Ea = 79 ± 2 kcal/mol   reaction energy 9 ± 1 kcal/mol
→ CO[C@@H]1CC(C)(C)[C@@H]1Br: Ea = 93 ± 2 kcal/mol   reaction energy 2 ± 1 kcal/mol